Isomers by computed energy, kJ/mol (electronic energies, gas phase; best shapes found; ±1.6 kJ/mol)

N[C@@]1(O)C[C@@H](O)OC1=O  0
NC(O)(CC=O)C(=O)O  35
NC(O)(/C=C/O)C(=O)O  68
N[C@@]1(C(=O)O)C[C@@H](O)O1  71

CC1(C=O)CCCC1=O  0
C[C@H]1C(=O)CC[C@@H]1C=O  3
CC1=C(O)CCC1C=O  44
C=C1C(=O)CCC1CO  50
CC1=C(O)CC=CC1O  58
C[C@@]12C(=O)CC[C@@H]1[C@@H]2O  63
C[C@@]12C(O)=CC[C@@H]1[C@@H]2O  122